Computed activation energies (electronic energies, gas phase; relative to separate molecules)

C/C(C=O)=C1\CC1C
1. C=C1C(C)=COC1C; Ea = 34.2 ± 0.4 kcal/mol  ([1,5] shift of a group)
2. C=C(C=O)/C(C)=C\C; Ea = 56.5 ± 2.0 kcal/mol
3. C/C(=C/O)C1=CC1C; Ea = 76.7 ± 0.3 kcal/mol  ([1,5] hydrogen shift)

* * *

CC1=NSCN1.CCCN=C=O
1. CC/C=N\C(=O)C1(C)NCSN1; Ea = 45.6 ± 0.8 kcal/mol  (addition)
2. CCC/N=C(/O)N1SCN=C1C; Ea = 45.7 ± 0.8 kcal/mol  (addition)
3. CCC/N=C(/O)N1CSN=C1C; Ea = 49.2 ± 0.8 kcal/mol  (addition)